Hydrogen transfer between molecules, calculated barrier and reaction energy (gas phase, electronic energies; relative to separate molecules; products in contact; closed-shell steps only; from a machine-learned potential)

(barrier, reaction energy; kcal/mol)
O=C(O)Cc1ccc[nH]1.[CH2-][S+](C)C | C[S+](C)C.[O-]/C(O)=C\c1ccc[nH]1 | 10.0 ± 0.9 | -8.5 ± 0.9
N=C1C=C=NC1.O=C(Cl)SCBr | O=C(Cl)/[S+]=C/Br.[NH-]C1=CC=NC1 | 8.4 ± 2.2 | -15.7 ± 2.2
CC(CO)ON.CNN1CC1=S | CC(CO)O[NH-].CN[N+]1=C(S)C1 | 56.2 ± 2.2 | 47.5 ± 2.2
CS(=O)CC(=O)O.[CH2-][S+](C)C | CS(=O)CC(=O)[O-].C[S+](C)C | -11.3 ± 0.8 | -25.3 ± 0.8